Computed reactions and their energies (gas phase, electronic energies; reactants and products apart; closed-shell steps only)

C=C(N=O)/C(C)=N\C
- C=N/C(C)=C(\C)N=O: ΔE -6.7 ± 0.6 kcal/mol  ([1,5] hydrogen shift)
C/N=C(\F)SCl.CN1C=CCO1
- C=N[C@@](F)(SCl)[C@@H]1CON(C)C1: ΔE -21.1 ± 0.8 kcal/mol  (addition)
C=C1N=C(CC)S1
- C=C=NC(=S)CC: ΔE +8.4 ± 0.5 kcal/mol  (ring opening)
- C=C([S-])[N+]#CCC: ΔE +28.8 ± 0.5 kcal/mol  (ring opening)
- C=C=S.CCC#N: ΔE +9.0 ± 0.5 kcal/mol  (retro-[2+2] cycloaddition)
- C=C1N/C(=C/C)S1: ΔE +5.4 ± 0.5 kcal/mol  ([1,3] hydrogen shift)
COC/C(C)=C\Cl
- C=C(C)CCl.C=O: ΔE +8.8 ± 0.5 kcal/mol  (loss of formaldehyde)
- C=C(C)C(Cl)OC: ΔE -5.1 ± 0.5 kcal/mol  ([1,3] shift of a group)
- CO[C@@H]1[C@@H](C)[C@@H]1Cl: ΔE +9.7 ± 0.5 kcal/mol
- C/C=C(/Cl)COC: ΔE +1.6 ± 0.5 kcal/mol
- C[C@@H](Cl)[C@@]1(C)CO1: ΔE -3.9 ± 0.5 kcal/mol
CCSC(C)(C)P(N)C(O)Cl
- CCSC(C)(C)P(Cl)C=O.N: ΔE +3.4 ± 0.8 kcal/mol  (loss of ammonia)
- CCSC(C)(C)P(=[NH2+])=C[O-].Cl: ΔE +8.3 ± 0.8 kcal/mol  (loss of hydrogen chloride)
- C=C(C)P(N)C(O)Cl.CCS: ΔE +20.0 ± 0.8 kcal/mol
- CCSC(C)(C)P(N)(O)=CCl: ΔE +0.5 ± 0.8 kcal/mol  ([1,2] shift of a group)
CC[C@@H](P)[C@H](O)OC
- CCC(P)C=O.CO: ΔE +13.1 ± 0.6 kcal/mol  (loss of methanol)
- CC/C(P)=C\OC.O: ΔE +17.9 ± 0.6 kcal/mol  (loss of water)
- CCCP.COC=O: ΔE +1.0 ± 0.6 kcal/mol
FC1(Cl)CNSCN1
- Cl.FC1=NCSNC1: ΔE +12.5 ± 0.6 kcal/mol  (loss of hydrogen chloride)
- Cl.FC1=CNSCN1: ΔE +27.7 ± 0.6 kcal/mol  (loss of hydrogen chloride)
- ClC1=NCSNC1.F: ΔE +12.3 ± 0.6 kcal/mol  (loss of hydrogen fluoride)
- C=NC(F)(Cl)CNS: ΔE +21.4 ± 0.6 kcal/mol
- FC1(CCl)NCSN1: ΔE +0.7 ± 0.6 kcal/mol
- N=CC(F)(Cl)NCS: ΔE +8.6 ± 0.6 kcal/mol
CC(=C=O)[C@@H](C)[C@@](N)(O)CO
- CC(=C=O)C(C)C(=O)CO.N: ΔE +8.7 ± 0.8 kcal/mol  (loss of ammonia)
- CC(=C=O)C(C)C(=N)CO.O: ΔE +11.9 ± 0.8 kcal/mol  (loss of water)
- CCC(C)=C=O.NC(=O)CO: ΔE -0.7 ± 0.8 kcal/mol
C/C=C\CNS.NC(=O)n1cnc(=O)s1
- CCC(CNS)OC(=N)n1cnc(=O)s1: ΔE -0.5 ± 1.1 kcal/mol  (addition)
- CC(CCNS)OC(=N)n1cnc(=O)s1: ΔE -1.3 ± 1.1 kcal/mol  (addition)
C=C[C@@H](C)O[C@@](C)(F)CCC
- C=CC(C)OC(=C)CCC.F: ΔE +19.4 ± 0.8 kcal/mol  (loss of hydrogen fluoride)
- C=CC=C.CCCC(C)(O)F: ΔE +13.6 ± 0.8 kcal/mol  (loss of butadiene)
- C[C@@H]1CC[C@@H](C)O[C@@](C)(F)C1: ΔE -19.4 ± 0.8 kcal/mol
- C.C=CC(C)O/C(F)=C/CC: ΔE +27.2 ± 0.8 kcal/mol  (loss of methane)
- C.C=CC(C)O/C(F)=C\CC: ΔE +26.7 ± 0.8 kcal/mol  (loss of methane)
C[C@@]1(O)[C@H](O)CCC[C@H]1F
- C[C@]1(O)C=CCC[C@H]1O.F: ΔE +16.5 ± 0.7 kcal/mol  (loss of hydrogen fluoride)
- C[C@H]1CCC[C@@H](F)C1=O.O: ΔE +7.7 ± 0.7 kcal/mol  (loss of water)
- C[C@@]1(O)C=CCC[C@H]1F.O: ΔE +16.5 ± 0.7 kcal/mol  (loss of water)
- CCC[C@@H](F)[C@](C)(O)C=O: ΔE +13.8 ± 0.7 kcal/mol
- CC(=O)C(F)CCCCO: ΔE +16.3 ± 0.7 kcal/mol
CCC(C)(S)C(Cl)=C=O
- CC[C@@]1(C)S[C@]1(Cl)C=O: ΔE -6.4 ± 0.6 kcal/mol
- CC[C@@]1(C)S[C@@H]1Cl.[C-]#[O+]: ΔE -8.6 ± 0.6 kcal/mol  (loss of carbon monoxide)
- C[C@@H]1[C@](C)(S)[C@@]1(Cl)C=O: ΔE +1.0 ± 0.6 kcal/mol
- C[C@@]1(S)CCC(=O)[C@H]1Cl: ΔE -26.0 ± 0.6 kcal/mol
- CCC1(C)SC(O)=C1Cl: ΔE -3.6 ± 0.6 kcal/mol
- CCC(=O)/C(Cl)=C(\C)S: ΔE -14.2 ± 0.6 kcal/mol  ([1,3] shift of a group)
- CC.CC1=C(Cl)C(=O)S1: ΔE +5.1 ± 0.6 kcal/mol  (loss of ethane)
- C.CCC1=C(Cl)C(=O)S1: ΔE +2.8 ± 0.6 kcal/mol  (loss of methane)
- CC.CC(=S)C(Cl)=C=O: ΔE +12.9 ± 0.6 kcal/mol  (loss of ethane)